Lowest calculated barriers found (electronic energies, gas phase; relative to separate molecules; products apart, ions in contact; ±0.8 kcal/mol)

{
 "reactant": "C#[N+][O-].c1ccc(Oc2ccc[nH]2)cc1",
 "reactions_kcal_mol": [
  {
   "product": "C1=C[C@H]2ON=C[C@H]2C(Oc2ccc[nH]2)=C1",
   "barrier": 22,
   "reaction_energy": -13,
   "type": "cycloaddition"
  },
  {
   "product": "C#[N+]Oc1ccc[nH]1.[O-]c1ccccc1",
   "barrier": 83,
   "reaction_energy": 48,
   "type": "substitution at carbon"
  }
 ]
}

---

{
 "reactant": "C#Cc1ccc[nH]1.NN",
 "reactions_kcal_mol": [
  {
   "product": "N[NH2+]/C=[C-]\\c1ccc[nH]1",
   "barrier": 29,
   "reaction_energy": 29,
   "type": "addition"
  },
  {
   "product": "C=C=C1C=CC=N1.NN",
   "barrier": 34,
   "reaction_energy": 13,
   "type": "hydrogen shift, carried by another molecule"
  }
 ]
}

---

{
 "reactant": "C#CCc1ccc[nH]1.O=CO",
 "reactions_kcal_mol": [
  {
   "product": "C#C/C=C1\\NC=CC1C(O)O",
   "barrier": 40,
   "reaction_energy": 11,
   "type": "addition"
  },
  {
   "product": "C#CCC1=CC(C(O)O)C=N1",
   "barrier": 48,
   "reaction_energy": 14,
   "type": "addition"
  },
  {
   "product": "C#CCC1(C(=O)O)C=CCN1",
   "barrier": 50,
   "reaction_energy": -1,
   "type": "addition"
  },
  {
   "product": "C#CCC1=NC=CC1C(O)O",
   "barrier": 51,
   "reaction_energy": 13,
   "type": "addition"
  },
  {
   "product": "C#C/C=C1\\NC=CC1OCO",
   "barrier": 60,
   "reaction_energy": 26,
   "type": "addition"
  }
 ]
}